Lowest calculated barriers found (electronic energies, gas phase; products apart; closed-shell steps only)

CC1(Cl)ONPC1=C=O

| product | reaction energy (kJ/mol) | barrier (kJ/mol) | kind |
|---|---|---|---|
| CC1(Cl)ONP=C1C=O | -18 ± 3 | 175 ± 3 | [1,3] hydrogen shift |
| CC(Cl)(C=C=O)ON=P | +98 ± 3 | 289 ± 3 |  |


COC(=O)C1CSCS1

| product | reaction energy (kJ/mol) | barrier (kJ/mol) | kind |
|---|---|---|---|
| CO/C(O)=C/CSC=S | +145 ± 3 | 242 ± 3 |  |
| CO/C(O)=C1\CSCS1 | +96 ± 3 | 287 ± 3 | [1,3] hydrogen shift |
| C=C(SCS)C(=O)OC | +75 ± 3 | 290 ± 3 |  |
| COC(=O)/C=C\SCS | +60 ± 3 | 313 ± 9 |  |
| CO[C@]1(O)[C@@H]2SC[C@H]1S2 | +120 ± 3 | 347 ± 9 |  |


C/C=N\C(=O)C(OC)C(=O)[SiH3]

| product | reaction energy (kJ/mol) | barrier (kJ/mol) | kind |
|---|---|---|---|
| C=C/N=C(\O)C(OC)C(=O)[SiH3] | +38 ± 3 | 146 ± 3 | [1,5] hydrogen shift |


BNCCCOPC

| product | reaction energy (kJ/mol) | barrier (kJ/mol) | kind |
|---|---|---|---|
| BNCCC=O.CP | +87 ± 2 | 337 ± 2 |  |
| B=N.CCCOPC | +77 ± 2 | 384 ± 2 |  |


C=C(S)[C@]12CB[C@H]1CC2

| product | reaction energy (kJ/mol) | barrier (kJ/mol) | kind |
|---|---|---|---|
| BCC1(C(=C)S)C=CC1 | +39 ± 3 | 88 ± 3 |  |
| CC(=S)[C@]12CB[C@H]1CC2 | -20 ± 3 | 231 ± 3 | [1,3] hydrogen shift |


C=C(NO)C(=C=O)OC(C)C

| product | reaction energy (kJ/mol) | barrier (kJ/mol) | kind |
|---|---|---|---|
| CC(C)OC1=C(NO)CC1=O | -57 ± 3 | 71 ± 3 | ring closure (ring of 4) |
| C=C(NO)C(=O)C=O.C=CC | +14 ± 3 | 203 ± 3 | loss of propene |
| C=C(C#CO)NO.CC(C)=O | +101 ± 3 | 281 ± 3 | loss of acetone |


COC(C)(C)C1(CO)CN1

| product | reaction energy (kJ/mol) | barrier (kJ/mol) | kind |
|---|---|---|---|
| COC(C)(C)C(C=N)CO | -48 ± 3 | 272 ± 9 |  |
| COC(C)(C)/C(=C/O)CN | -64 ± 3 | 299 ± 3 |  |
| C/N=C(\CO)C(C)(C)OC | -28 ± 3 | 302 ± 3 |  |
| C/N=C(/CO)C(C)(C)OC | -34 ± 3 | 322 ± 3 |  |
| C=O.COC(C)(C)C1CN1 | +96 ± 3 | 347 ± 3 | loss of formaldehyde |
| CO[C@]1(C)C[C@@]1(CN)CO | +3 ± 3 | 351 ± 3 |  |


CN1C=CN=C([SiH2]F)C1

| product | reaction energy (kJ/mol) | barrier (kJ/mol) | kind |
|---|---|---|---|
| C=C(/N=C\C=N\C)[SiH2]F | +56 ± 3 | 141 ± 3 | ring opening |
| CN1C=C([SiH2]F)N=CC1 | -12 ± 3 | 215 ± 3 | [1,5] hydrogen shift |
| CN1C=CN/C(=[SiH]/F)C1 | +121 ± 3 | 223 ± 3 | [1,3] hydrogen shift |
| C[N+]1=CC([SiH2]F)N=C[CH-]1 | +71 ± 3 | 237 ± 3 | [1,2] hydrogen shift |
| CN1CC=N/C(=[SiH]/F)C1 | +124 ± 3 | 240 ± 3 | [1,5] hydrogen shift |
| CC1([SiH2]F)CN=CC=N1 | -15 ± 3 | 246 ± 3 | [1,5] shift of a group |
| C=[N+]1[CH-]C=NC([SiH2]F)C1 | +86 ± 3 | 285 ± 3 | [1,4] hydrogen shift |